Calculated reaction energies (electronic energies, gas phase; products apart; from a machine-learned potential, ±0.5 kcal/mol)

From C#CCCN=C=O
- C=C=CC(=O)N=C: ΔE = +13 kcal/mol  ([3,3] sigmatropic shift)
- C#CC=C.N#CO: ΔE = +41 kcal/mol
- C#CC=C.N=C=O: ΔE = +17 kcal/mol  (loss of isocyanic acid)
- O=C1C=C2CCN12: ΔE = +35 kcal/mol
- C=NC(=O)C1=CC1: ΔE = +37 kcal/mol
- O=C1C=C=CCN1: ΔE = +18 kcal/mol
- N#COC=C1CC1: ΔE = +31 kcal/mol